Lowest calculated barriers found (gas phase, electronic energies; reactants and products apart; from a machine-learned potential)

CO/N=C(/N)O.N=C=CC(=O)Cl

| product | barrier (kJ/mol) | reaction energy (kJ/mol) |
|---|---|---|
| CO/N=C(\O)NC(O)(Cl)C=C=N | 184 ± 4 | -4 ± 4 |
| CON(C(=N)O)C(C=N)C(=O)Cl | 234 ± 4 | -39 ± 4 |

S=C=CC1OCS1

| product | barrier (kJ/mol) | reaction energy (kJ/mol) |
|---|---|---|
| S=C1C=COCS1 | 110 ± 3 | -145 ± 2 |
| C=S.O=CC=C=S | 113 ± 2 | 17 ± 2 |
| C=O.S=C=CC=S | 150 ± 2 | 17 ± 2 |
| S=C1C=CSCO1 | 173 ± 2 | -149 ± 2 |

CN=C=C(F)CN

| product | barrier (kJ/mol) | reaction energy (kJ/mol) |
|---|---|---|
| C=C(F)/C(N)=N/C | 225 ± 2 | -119 ± 2 |
| C[NH+]1[C-]=C(F)CN1 | 246 ± 3 | 197 ± 2 |
| CN=C=C=CN.F | 302 ± 2 | 35 ± 2 |
| C=NC#CCN.F | 339 ± 3 | 65 ± 2 |
| C=N.CN=C=CF | 349 ± 2 | 110 ± 2 |

CC[C@](C)(S)S[C@@H](C)Br

| product | barrier (kJ/mol) | reaction energy (kJ/mol) |
|---|---|---|
| Br.C=CSC(C)(S)CC | 152 ± 3 | 90 ± 3 |
| Br.CC=S.CCC(C)=S | 155 ± 3 | 155 ± 3 |
| CC(S)Br.CCC(C)=S | 182 ± 3 | 80 ± 3 |
| C=C(S)CC.CC(S)Br | 265 ± 9 | 100 ± 3 |
| C=C(CC)SC(C)Br.S | 295 ± 9 | 92 ± 3 |
| CC[C@](C)(SS)[C@@H](C)Br | 313 ± 3 | -28 ± 3 |